Substituent effects on [R]CC#N with phosphaethene (addition), calculated (gas phase, electronic energies; relative to separate molecules; lowest routes found; ±0.6 kcal/mol)

R = 4-methoxyphenyl: C=P.COc1ccc(CC#N)cc1 → COc1ccc(C=C=NCP)cc1

| R | barrier relative to R = H (kcal/mol) | reaction energy (kcal/mol) |
|---|---|---|
| amino | -2.0 | 9.4 |
| methoxymethyl | -0.5 | 7.8 |
| chloro | -2.3 | 6.6 |
| allyl | -0.6 | 8.4 |
| aminomethyl | -1.2 | 9.0 |
| methylsulfonyl | -1.0 | 1.7 |
| cyclopropyl | -2.0 | 7.8 |
| fluoromethyl | -1.2 | 7.1 |
| 4-methoxyphenyl | -2.2 | 3.6 |
| 2-furyl | -4.2 | 4.1 |
| oxiranyl | -1.1 | 6.6 |
| tert-butyl | -2.0 | 9.0 |
| benzyl | -1.2 | 8.5 |
| trimethylsilyl | -4.5 | 3.6 |
| H | 0.0 | 9.5 |
| carbamoyl | -3.1 | 3.5 |
(R = H: 38.2 kcal/mol)